Loss of methanethiol, calculated (electronic energies, gas phase; products apart; closed-shell steps only; ±2 kJ/mol)

(barrier, reaction energy; kJ/mol)
COC(C)(S)C(=O)SC → COC1(C)SC1=O.CS: 205, +124
CSC(=N)C(C)=N → CC(=N)C#N.CS: 259, +61
CSCC(C)(C)SC → CS.CSC=C(C)C: 281, +83
CSCC(C)(C)SC → C=C(C)CSC.CS: 289, +89
C=CC(CC)CSC → C=CC(=C)CC.CS: 315, +76
CC[C@@]1(Br)C[C@@H]1SC → CCC1(Br)C=C1.CS: 329, +182